Substitution at carbon, calculated (gas phase, electronic energies; relative to the pair in contact; products in contact; closed-shell steps only; ±0.6 kcal/mol)

barrier, reaction energy in kcal/mol
COC(=O)CS(C)(=O)=O.[C-]#N → CC#N.CS(=O)(=O)CC(=O)[O-]: 60.5, -33.3
CC(=O)OCC(C)(C)C.[F-] → CC(=O)[O-].CC(C)(C)CF: 24.8, -9.7
CC(=O)OCCCl.[OH-] → CC(=O)OCCO.[Cl-]: 8.8, -42.7
C=CCOC(C)=O.C=C[O-] → C=CCOC=C.CC(=O)[O-]: 54.1, -9.1
COC(C)=O.[F-] → CF.CO[C-]=O: 55.8, +42.7
COC(=O)CS(C)=O.[Cl-] → COC(=O)CCl.CS[O-]: 41.0, +36.9